Lowest calculated barriers found (gas phase, electronic energies; products apart; closed-shell steps only; ±2 kJ/mol)

From C=C(N)C(C)C#CON
* C#CN.CC=C=CON, ΔE 150 kJ/mol   activation energy 313 kJ/mol

From CC(F)(S)C#CBr
* CC(=S)C#CBr.F, ΔE 26 kJ/mol   activation energy 187 kJ/mol
* CC(F)=C=C(S)Br, ΔE -28 kJ/mol   activation energy 220 kJ/mol
* C=C(S)C#CBr.F, ΔE 44 kJ/mol   activation energy 239 kJ/mol
* CC(S)=C=C(F)Br, ΔE -20 kJ/mol   activation energy 244 kJ/mol

From FP1CNCC12CCC2
* FPCNCC1=CCC1, ΔE 124 kJ/mol   activation energy 245 kJ/mol
* F[C@H]1NCP2CCC[C@H]12, ΔE -36 kJ/mol   activation energy 309 kJ/mol
* C=NCP(F)C1CCC1, ΔE 65 kJ/mol   activation energy 322 kJ/mol